Calculated reactions, lowest barriers found (electronic energies, gas phase; reactants and products apart; closed-shell steps only; from a machine-learned potential)

From S.c1cc(C2CO2)ccn1

| product | reaction energy (kcal/mol) | barrier (kcal/mol) |
|---|---|---|
| S[C@@H]1C=C([C@@H]2CO2)C=CN1 | 8 ± 1 | 28 ± 1 |
| OCC(S)c1ccncc1 | -31 ± 1 | 43 ± 2 |
| S[C@@]1([C@@H]2CO2)C=CN=CC1 | 13 ± 1 | 58 ± 1 |
| S[C@@H]1CC([C@H]2CO2)=CC=N1 | 10 ± 1 | 58 ± 1 |
| S[C@@H]1CC([C@@H]2CO2)=CC=N1 | 11 ± 1 | 59 ± 1 |
| S[C@@]1([C@H]2CO2)C=CN=CC1 | 13 ± 1 | 59 ± 1 |
| S[C@@H]1CN=CC=C1[C@H]1CO1 | 12 ± 1 | 60 ± 1 |
| S[C@@H]1CN=CC=C1[C@@H]1CO1 | 13 ± 1 | 61 ± 1 |
| S[C@@H]1C=NC=C[C@H]1[C@H]1CO1 | 14 ± 1 | 68 ± 1 |
| SN1C=CC(C2CO2)C=C1 | 23 ± 1 | 70 ± 1 |

* * *

From CCC1=C(C=S)CNC1C=S

| product | reaction energy (kcal/mol) | barrier (kcal/mol) |
|---|---|---|
| CCC1C(C=S)=[NH+]C/C1=C\[S-] | 11 ± 2 | 37 ± 1 |

* * *

From CC(C=O)C1(C(=S)ON)[BH2-][SH+]1

| product | reaction energy (kcal/mol) | barrier (kcal/mol) |
|---|---|---|
| C[C@@H]1C=[O+][BH2-][C@]1(S)C(=S)ON | -8 ± 1 | 14 ± 1 |

* * *

From CNOCON=C=C(S)SC

| product | reaction energy (kcal/mol) | barrier (kcal/mol) |
|---|---|---|
| CNOC=O.CSC(S)C#N | -62 ± 1 | 10 ± 1 |
| CNOCOC(S)(C#N)SC | -49 ± 1 | 16 ± 2 |
| CNOCO/N=C\C(=S)SC | -24 ± 1 | 37 ± 1 |
| CNOCON=C=C([S-])[SH+]C | 32 ± 1 | 38 ± 1 |
| C=S.CNOCONC#CS | 44 ± 1 | 50 ± 1 |
| C=N.CSC(S)=C=NOCO | -19 ± 1 | 59 ± 1 |

* * *

From CC#CC1CO1.Nc1ccccc1

| product | reaction energy (kcal/mol) | barrier (kcal/mol) |
|---|---|---|
| C/C(=C\[C@@H]1CO1)[C@H]1C=CC=CC1=N | -8 ± 1 | 43 ± 1 |
| C=C=C([C@@H]1CC=CC=C1N)[C@@H]1CO1 | 8 ± 1 | 53 ± 1 |

* * *

From CNC(NCCl)ON

| product | reaction energy (kcal/mol) | barrier (kcal/mol) |
|---|---|---|
| C=NC(NC)ON.Cl | 20 ± 1 | 30 ± 1 |
| C/N=C/NCCl.NO | 11 ± 1 | 54 ± 1 |

* * *

From CC(C)(C)C1CO1.Cl

| product | reaction energy (kcal/mol) | barrier (kcal/mol) |
|---|---|---|
| CC(C)(C)C(O)CCl | -31 ± 1 | 35 ± 1 |
| COC(Cl)C(C)(C)C | -24 ± 1 | 48 ± 1 |
| CC(C)(C)C=O.CCl | -16 ± 1 | 53 ± 1 |
| CC(C)(C)COCCl | -22 ± 1 | 53 ± 1 |

* * *

From C1=CCC=C1.N#Cc1ccc(C2CO2)cc1

| product | reaction energy (kcal/mol) | barrier (kcal/mol) |
|---|---|---|
| N#CC1=C[C@@H]2C([C@H]3CO3)=C[C@H]1[C@H]1C=CC[C@H]12 | -1 ± 1 | 30 ± 1 |

* * *

From CC(=O)NC1CO1

| product | reaction energy (kcal/mol) | barrier (kcal/mol) |
|---|---|---|
| CC(=O)/N=C/CO | -7 ± 1 | 41 ± 1 |
| C/C(O)=N\C1CO1 | 11 ± 1 | 44 ± 1 |
| CC(=O)NCC=O | -22 ± 1 | 49 ± 1 |
| C=C=O.N=CCO | 24 ± 1 | 61 ± 1 |
| CC(=O)OCC=N | -13 ± 1 | 63 ± 1 |
| CC(=O)NC(C)=O | -39 ± 1 | 66 ± 2 |
| C=C(O)NC1CO1 | 23 ± 1 | 67 ± 1 |

* * *

From C#N.OCCC1CO1

| product | reaction energy (kcal/mol) | barrier (kcal/mol) |
|---|---|---|
| N#CC(CO)CCO | -40 ± 1 | 53 ± 1 |
| N=COCCC1CO1 | -13 ± 1 | 53 ± 1 |
| N#CCC(O)CCO | -44 ± 1 | 58 ± 1 |

* * *

From CCC(O)(ON)C(=O)OCN

| product | reaction energy (kcal/mol) | barrier (kcal/mol) |
|---|---|---|
| CCC(=O)ON.NCO.[C-]#[O+] | 17 ± 1 | 56 ± 1 |
| CC[C@@]1(O)ON[C@]1(O)OCN | 20 ± 1 | 64 ± 1 |
| CCC1(O)ONC1=O.NCO | 31 ± 1 | 65 ± 1 |
| C/C=C(\ON)C(=O)OCN.O | 21 ± 1 | 74 ± 1 |

* * *

From CCO.FC1CO1

| product | reaction energy (kcal/mol) | barrier (kcal/mol) |
|---|---|---|
| CCOCC(O)F | -33 ± 1 | 40 ± 1 |